Computed activation energies (electronic energies, gas phase; relative to separate molecules)

{
  "reactant": "C#N.CC(C)(C)C=C=O",
  "reactions_kcal_mol": [
    {
      "product": "CC(C)(C)C#COC=N",
      "barrier": 44.7,
      "error": 0.6,
      "type": "addition"
    },
    {
      "product": "C=NOC#CC(C)(C)C",
      "barrier": 68.9,
      "error": 0.6,
      "type": "addition"
    }
  ]
}

* * *

{
  "reactant": "C#N.O=C=Cc1ccncc1",
  "reactions_kcal_mol": [
    {
      "product": "O=C1C=C2C=CN=CC2C=N1",
      "barrier": 35.0,
      "error": 0.8,
      "type": "[4+2] cycloaddition"
    },
    {
      "product": "O=C=CC1=C[C@H]2N=C[C@@H]1C=N2",
      "barrier": 40.4,
      "error": 0.8,
      "type": "[4+2] cycloaddition"
    },
    {
      "product": "N=COC#Cc1ccncc1",
      "barrier": 45.1,
      "error": 0.8,
      "type": "addition"
    },
    {
      "product": "N#CC(=O)/C=C1/C=CN=CC1",
      "barrier": 50.6,
      "error": 0.8,
      "type": "addition"
    },
    {
      "product": "N#CC1C=NCC=C1C=C=O",
      "barrier": 53.3,
      "error": 0.8,
      "type": "addition"
    },
    {
      "product": "N#CC([C]O)c1ccncc1",
      "barrier": 57.1,
      "error": 0.8,
      "type": "addition"
    },
    {
      "product": "N#CC(=O)/C=C1\\C=CN=CC1",
      "barrier": 69.2,
      "error": 0.8,
      "type": "addition"
    },
    {
      "product": "N#CC1C=NC=C/C1=C\\C=O",
      "barrier": 82.5,
      "error": 0.9,
      "type": "addition"
    }
  ]
}

* * *

{
  "reactant": "C#N.O=C=CCCl",
  "reactions_kcal_mol": [
    {
      "product": "C=CC(=O)/N=C\\Cl",
      "barrier": 28.6,
      "error": 0.5
    },
    {
      "product": "O=C1N=CC1CCl",
      "barrier": 41.2,
      "error": 0.5,
      "type": "[2+2] cycloaddition"
    },
    {
      "product": "N=CC(=O)/C=C\\Cl",
      "barrier": 41.2,
      "error": 0.5,
      "type": "addition"
    },
    {
      "product": "[C-]#[N+]C(=O)CCCl",
      "barrier": 41.4,
      "error": 0.5,
      "type": "addition"
    },
    {
      "product": "N=CC(=O)/C=C/Cl",
      "barrier": 41.9,
      "error": 0.5,
      "type": "addition"
    },
    {
      "product": "N=COC#CCCl",
      "barrier": 45.9,
      "error": 0.5,
      "type": "addition"
    }
  ]
}

* * *

{
  "reactant": "C[Si](C)(C)C=C=O.F",
  "reactions_kcal_mol": [
    {
      "product": "C=C=O.C[Si](C)(C)F",
      "barrier": 26.4,
      "error": 0.6
    },
    {
      "product": "C[Si](C)(C)CC(=O)F",
      "barrier": 28.1,
      "error": 0.6,
      "type": "addition"
    },
    {
      "product": "C.C[Si](C)(F)C=C=O",
      "barrier": 35.4,
      "error": 0.6
    },
    {
      "product": "C[Si](C)(C)C(F)C=O",
      "barrier": 74.3,
      "error": 0.6,
      "type": "addition"
    }
  ]
}

* * *

{
  "reactant": "F.O=C=CB(O)O",
  "reactions_kcal_mol": [
    {
      "product": "C=C=O.OB(O)F",
      "barrier": 26.4,
      "error": 0.5
    },
    {
      "product": "O=C(F)CB(O)O",
      "barrier": 33.9,
      "error": 0.5,
      "type": "addition"
    },
    {
      "product": "OB(O)/C=C(\\O)F",
      "barrier": 44.3,
      "error": 0.5,
      "type": "addition"
    }
  ]
}

* * *

{
  "reactant": "COc1ccc(C=C=O)cc1.F",
  "reactions_kcal_mol": [
    {
      "product": "COc1ccc(CC(=O)F)cc1",
      "barrier": 31.6,
      "error": 0.8,
      "type": "addition"
    },
    {
      "product": "COC1=CC/C(=C\\C(=O)F)C=C1",
      "barrier": 38.5,
      "error": 0.9,
      "type": "addition"
    },
    {
      "product": "COC1(F)C=CC(C=C=O)=CC1",
      "barrier": 54.0,
      "error": 0.9,
      "type": "addition"
    },
    {
      "product": "COC1=CC=C(C=C=O)C(F)C1",
      "barrier": 57.5,
      "error": 0.8,
      "type": "addition"
    },
    {
      "product": "COc1ccc(CF)cc1.[C-]#[O+]",
      "barrier": 60.3,
      "error": 0.8
    },
    {
      "product": "COC1=CC(F)/C(=C\\C=O)C=C1",
      "barrier": 63.1,
      "error": 0.9,
      "type": "addition"
    },
    {
      "product": "COc1ccc(C(F)C=O)cc1",
      "barrier": 63.5,
      "error": 0.8,
      "type": "addition"
    },
    {
      "product": "CO[C@@H]1C=CC(C=C=O)=C[C@H]1F",
      "barrier": 66.8,
      "error": 0.8,
      "type": "addition"
    },
    {
      "product": "CO[C@H]1C=C[C@@](F)(C=C=O)C=C1",
      "barrier": 67.2,
      "error": 0.8,
      "type": "addition"
    }
  ]
}

* * *

{
  "reactant": "C=CC=C=O.F",
  "reactions_kcal_mol": [
    {
      "product": "C/C=C\\C(=O)F",
      "barrier": 27.9,
      "error": 0.4,
      "type": "addition"
    },
    {
      "product": "C=CCC(=O)F",
      "barrier": 33.3,
      "error": 0.4,
      "type": "addition"
    },
    {
      "product": "C=C/C=C(/O)F",
      "barrier": 39.9,
      "error": 0.4,
      "type": "addition"
    },
    {
      "product": "C=C/C=C(\\O)F",
      "barrier": 40.6,
      "error": 0.4,
      "type": "addition"
    },
    {
      "product": "CC(F)C=C=O",
      "barrier": 41.3,
      "error": 0.4,
      "type": "addition"
    },
    {
      "product": "O=C=CCCF",
      "barrier": 54.6,
      "error": 0.4,
      "type": "addition"
    }
  ]
}

* * *

{
  "reactant": "C=C=O.F",
  "reactions_kcal_mol": [
    {
      "product": "CC(=O)F",
      "barrier": 30.0,
      "error": 0.3,
      "type": "addition"
    },
    {
      "product": "C=C(O)F",
      "barrier": 41.6,
      "error": 0.3,
      "type": "addition"
    },
    {
      "product": "CF.[C-]#[O+]",
      "barrier": 59.2,
      "error": 0.4
    }
  ]
}